Calculated reaction energies (gas phase, electronic energies; products apart; closed-shell steps only; ±0.8 kcal/mol)

reaction, reaction energy (kcal/mol)
N#Cc1cc(=O)c2ccccc2o1 -> [C-]#[N+]c1cc(=O)c2ccccc2o1 | 20.0
O=C(O)Cc1cc(=O)c2ccccc2o1 -> Cc1cc(=O)c2ccccc2o1.O=C=O | -8.4